Isomers, calculated energies in kJ/mol (gas phase, electronic energies; best shapes found; from a machine-learned potential, ±3 kJ/mol)

isomer,energy
C=C(C)N1COCC1(C)C,0
C=C(C)NC1OCC1(C)C,23
C=C(C)COCN=C(C)C,35
C=C(C)COCNC(=C)C,38
C=C(C)COC[NH2+]C(=C)[CH2-],303
[CH-]=C(C)[NH2+]COCC(=C)C,342